Computed reactions and barriers (gas phase, electronic energies; relative to separate molecules; products apart, ions in contact; closed-shell steps only; from a machine-learned potential)

C1CN([SH:1])CO1.N[N:2](COO)[OH:3]>>C1CN([S-:1])CO1.[NH2+]=[N:2]COO.[OH2:3]
broken S1–H4, N2–O3; formed H4–O3
energy change -8.2 ± 2.2 kcal/mol   barrier 34.5 ± 1.0 kcal/mol

C[SiH2]C(C)CC[CH2:1][CH2:2][SH:3]>>C[SiH2]C(C)CC[CH:1]=[CH2:2].[SH2:3]
broken C1–H4, C2–S3; formed S3–H4
energy change 20.6 ± 0.6 kcal/mol   barrier 71.1 ± 0.7 kcal/mol

C[SiH2]C(C)CC[CH2:1][CH2:2][SH:3]>>C[SiH2]C(C)CC[CH3:1].[CH2:2]=[S:3]
broken C1–C2, S3–H4; formed C1–H4
energy change 26.7 ± 0.6 kcal/mol   barrier 82.4 ± 0.6 kcal/mol

C[CH:3](CCCCS)[SiH2:2][CH3:1]>>C[CH2:3]CCCCS.[CH2:1]=[SiH2:2]
broken C1–H4, Si2–C3; formed C3–H4
energy change 49.7 ± 0.6 kcal/mol   barrier 96.5 ± 0.6 kcal/mol

C[SiH2:1][CH:2](C)[CH2:3]CCCS>>C[SiH:1]([CH2:2]C)[CH2:3]CCCS
broken Si1–H4, C2–C3; formed Si1–C3, C2–H4
energy change -8.8 ± 0.6 kcal/mol   barrier 109.9 ± 2.1 kcal/mol

Cl/[N:4]=C\[CH3:3].NO[C:1](Br)=[S:2]>>NO[C:1](Br)([SH:2])[N:4](Cl)C=[CH2:3]
broken C3–H5; formed C1–N4, S2–H5
energy change 2.2 ± 0.6 kcal/mol   barrier 41.9 ± 0.6 kcal/mol

Cl/[N:4]=C\[CH3:3].NO[C:1](Br)=[S:2]>>NO[CH:1](Br)[S:2][N:4](Cl)C=[CH2:3]
broken C3–H5; formed C1–H5, S2–N4
energy change 8.4 ± 0.6 kcal/mol   barrier 49.7 ± 0.6 kcal/mol